Reactions found by calculation (gas phase, no zero-point energy; ±0.5 kcal/mol)

O=CCN=[C:1]=[S+][BH3-:2] → O=CC/N=[CH:1]/S[BH2:2] ([1,3] hydrogen shift): broken B2–H3; formed C1–H3; barrier 12 kcal/mol, energy change -25 kcal/mol

[BH3-][S+]=[C:2]=N[CH2:1][CH:3]=[O:4] → [BH3-]/[S+]=[C:2]1/N=[CH:1][CH2:3][O:4]1 (rearrangement): broken C1–H5; formed C2–O4, C3–H5; barrier 40 kcal/mol, energy change -7 kcal/mol